Addition, calculated barrier and reaction energy (gas phase, no zero-point energy; relative to separate molecules; closed-shell steps only; from a machine-learned potential)

(barrier, reaction energy; kcal/mol)
- CC/N=C\Cl.CC1=C(O)C1 → CCN[C@@H](Cl)[C@]1(C)CC1=O: 14.2 ± 0.7, -41.4 ± 0.7
- C=C(Cl)C(=N)C(=O)SCS.F → C=C(Cl)C(=[NH2+])C([O-])(F)SCS: 21.7 ± 0.8, 11.8 ± 0.8
- C=C1COC1Cl.FC1=C(S)CC1 → F[C@@]1(C[C@@H]2CO[C@H]2Cl)CCC1=S: 24.4 ± 0.9, -35.2 ± 0.8
- COC(=O)OS.FC1=CC=CC1 → COC(=O)OS[C@@H]1C=C[C@@H](F)C1: 24.9 ± 0.9, -26.4 ± 0.8
- CN1C=C1SN.P/C=C(\Cl)CS → CN1[C@@H](SN)[C@@H]1SC/C(Cl)=C/P: 25.4 ± 0.8, -59.6 ± 0.8
- CC/N=C\Cl.CC1=C(O)C1 → C/C=N/[C@@H](Cl)[C@@]1(C)C[C@@H]1O: 25.5 ± 0.7, -47.9 ± 0.7
- BrC1=CNOC1.C#CCPOC → C=C(CPOC)C1(Br)C=NOC1: 25.7 ± 0.8, -56.0 ± 0.8
- CC(C)=C=S.CP1C=CC1S → CC(C)=CSC1C=C(S)P1C: 26.3 ± 0.8, -29.0 ± 0.8
- C/C(=C\Br)CN.N=C=C=CC=O → CC(CN)(CBr)C(=N)C#CC=O: 33.0 ± 0.8, -30.0 ± 0.8
- C=CC(O)CCl.O=C1OC1C=S → O/C(=C\C[C@@]1(O)O[C@@H]1C=S)CCl: 33.3 ± 0.8, -21.5 ± 0.8
- C/C=C/S[SiH3].CNN1C=CS1 → C=C[C@@H](S[SiH3])[C@H]1CN(NC)S1: 34.6 ± 0.8, -22.9 ± 0.8
- C/C=C/S[SiH3].CNN1C=CS1 → C=C[C@@H](S[SiH3])[C@H]1CSN1NC: 37.6 ± 0.8, -23.5 ± 0.8
- C#CC(N)F.S=c1occs1 → C#C[C@@H](F)N[C@]1(S)OC=CS1: 38.1 ± 0.8, 2.8 ± 0.8
- CC(=O)C(S)Cl.O=c1[nH]sc(=O)o1 → C=C(O[C@@]1(O)OC(=O)NS1)[C@H](S)Cl: 40.5 ± 0.9, 16.4 ± 0.9
- C#C/C=C\F.CC(O)(Cl)CO → C=C(/C=C\F)OC(C)(Cl)CO: 50.4 ± 0.8, -24.2 ± 0.8
- C=CCON.NC1C=CCO1 → C[C@@H](CON)N[C@H]1C=CCO1: 54.1 ± 0.8, -20.0 ± 0.8
- C#C/C=C\F.CC(O)(Cl)CO → CC(Cl)(CO)O/C=C/C=C\F: 56.1 ± 0.8, -28.3 ± 0.8
- C#CC(=O)NS.C[C@H](Br)[C@@H](C)F → C=C(C(=O)NS)[C@@](C)(Br)[C@@H](C)F: 64.1 ± 2.2, -39.5 ± 0.8
- CO[Si]1(C)CN1.N=C1CC=CO1 → CO[Si@@]1(C)N[C@@H]1[C@@H]1CCC(=N)O1: 89.2 ± 0.8, -26.5 ± 0.8